Loss of carbon monoxide, calculated barrier and reaction energy (gas phase, no zero-point energy; products apart; closed-shell steps only; from a machine-learned potential)

barrier, reaction energy in kcal/mol
O=NC(=O)C(=O)Br | O=NC(=O)Br.[C-]#[O+] | 24.3 ± 2.1 | -4.5 ± 2.1
O=C(Br)C(=O)C(O)CCF | O=C(Br)C(O)CCF.[C-]#[O+] | 31.1 ± 0.7 | -2.2 ± 0.7
COC(C)([SiH3])C(=O)Br | COC(C)([SiH3])Br.[C-]#[O+] | 39.0 ± 0.6 | 5.0 ± 0.6
C=C(C)C(C)(F)C=O | CC(C)=C(C)F.[C-]#[O+] | 46.4 ± 0.6 | -1.9 ± 0.6
C[C@@]1(N)C(=O)P[C@H]1O | C[C@@]1(N)P[C@H]1O.[C-]#[O+] | 56.8 ± 2.1 | 9.3 ± 0.6
O=CNC1=CCOC=N1 | N=C1CCOC=N1.[C-]#[O+] | 65.5 ± 0.7 | 6.4 ± 0.6
C#CC(=C=O)NC | C#C/C=N/C.[C-]#[O+] | 76.9 ± 0.5 | -7.6 ± 0.5